Calculated reactions and barriers (gas phase, electronic energies; reactants and products apart; closed-shell steps only; machine-learned potential)

BNC[CH2:1][F:2].C1CC(N=[NH:3])C1 → BNC[CH2:1]/[N:3]=N\C1CCC1.[FH:2] (exchange): broken C1–F2, N3–H4; formed C1–N3, F2–H4; ΔE -3 ± 1 kcal/mol; activation energy 72 ± 1 kcal/mol

* * *

C/C([C:3](C)(C)[CH2:2]N=[CH2:1])=[C:4](\C)Br → CC(=[C:3](C)C)[C:4](C)(Br)[CH2:1]N=[CH2:2] ([3,3] sigmatropic shift): broken C2–C3; formed C1–C4; ΔE -3 ± 1 kcal/mol; activation energy 30 ± 1 kcal/mol

C=NCC(C)(C)/C(C)=[C:1](/[CH3:2])[Br:3] → C=NCC(C)(C)C(C)=[C:1]=[CH2:2].[BrH:3] (loss of hydrogen bromide): broken C1–Br3, C2–H4; formed Br3–H4; ΔE +25 ± 1 kcal/mol; activation energy 59 ± 1 kcal/mol

* * *

O=[C:1]=C1CCS/C1=N/[SH:2] → O=[CH:1]C1=C(N=[S:2])SCC1 ([1,5] hydrogen shift): broken S2–H3; formed C1–H3; ΔE +12 ± 2 kcal/mol; activation energy 25 ± 1 kcal/mol

O=[C:1]=[C:2]1CCS/C1=N/[SH:3] → O=[C:1]1[CH:2]2CCSC2=N[S:3]1 (rearrangement): broken S3–H4; formed C1–S3, C2–H4; ΔE -26 ± 1 kcal/mol; activation energy 26 ± 1 kcal/mol

O=[C:1]=C1CCS/C1=[N:2]/[SH:3] → O=[c:1]1c2c([nH:2][s:3]1)SCC2 (rearrangement): broken S3–H4; formed C1–S3, N2–H4; ΔE -26 ± 1 kcal/mol; activation energy 29 ± 1 kcal/mol

C1CC(=[C:2]=[O:1])/[C:3](=N\[SH:4])S1 → C1CC2=[C:2]([OH:1])[C:3]2(N=[S:4])S1 (rearrangement): broken S4–H5; formed O1–H5, C2–C3; ΔE +67 ± 2 kcal/mol; activation energy 75 ± 1 kcal/mol

* * *

C[C:1](CO)([OH:2])/[N:3]=C/Cl → C[C:1](CO)=[O:2].ClC=[NH:3] (fragmentation): broken C1–N3, O2–H4; formed N3–H4; ΔE +11 ± 1 kcal/mol; activation energy 51 ± 1 kcal/mol

C[C:1](O)(/N=[CH:4]/Cl)[CH2:2][OH:3] → C/[C:1](O)=N\[CH2:4]Cl.[CH2:2]=[O:3] (loss of formaldehyde): broken C1–C2, O3–H5; formed C4–H5; ΔE +15 ± 1 kcal/mol; activation energy 53 ± 1 kcal/mol

CC(O)(C[OH:1])/[N:2]=[CH:3]/Cl → C[C@@]1(O)C[O:1][C@@H:3](Cl)[NH:2]1 (rearrangement): broken O1–H4; formed O1–C3, N2–H4; ΔE -9 ± 1 kcal/mol; activation energy 63 ± 1 kcal/mol

CC(O)(C[OH:1])/[N:2]=[CH:3]/Cl → C[C@@]1(O)C[O:1][C@H:3](Cl)[NH:2]1 (rearrangement): broken O1–H4; formed O1–C3, N2–H4; ΔE -6 ± 1 kcal/mol; activation energy 65 ± 1 kcal/mol

OC[C:2](/N=C/Cl)([CH3:1])[OH:3] → OC[C:2](/N=C/Cl)=[CH2:1].[OH2:3] (loss of water): broken C1–H4, C2–O3; formed O3–H4; ΔE +22 ± 1 kcal/mol; activation energy 72 ± 1 kcal/mol

C[C:1](/N=C/Cl)([OH:2])[CH2:3]O → C[C:1](/N=C/Cl)=[CH:3]/O.[OH2:2] (loss of water): broken C1–O2, C3–H4; formed O2–H4; ΔE +11 ± 1 kcal/mol; activation energy 81 ± 1 kcal/mol

* * *

CC[C:1](CC[SH:3])=[C:2]=O → CC[CH:1]1CC[S:3][C:2]1=O (rearrangement): broken S3–H4; formed C1–H4, C2–S3; ΔE -33 ± 1 kcal/mol; activation energy 36 ± 1 kcal/mol

CCC(CC[SH:3])=[C:1]=[O:2] → CCC1=[C:1]([OH:2])[S:3]CC1 (rearrangement): broken S3–H4; formed C1–S3, O2–H4; ΔE -13 ± 1 kcal/mol; activation energy 46 ± 1 kcal/mol

CC[C:1](CC[SH:3])=[C:2]=O → CC[CH:1]1CC[S:3]1.[O+]#[C-:2] (loss of carbon monoxide): broken C1–C2, S3–H4; formed C1–S3, C1–H4; ΔE -3 ± 1 kcal/mol; activation energy 50 ± 1 kcal/mol

O=[C:3]=[C:2](CCS)C[CH3:1] → O=[CH:3][C:2]1(CCS)C[CH2:1]1 (rearrangement): broken C1–H4; formed C1–C2, C3–H4; ΔE +2 ± 1 kcal/mol; activation energy 63 ± 2 kcal/mol

CCC(=C=O)[CH2:1][CH2:2][SH:3] → CCC(=C=O)[CH:1]=[CH2:2].[SH2:3] (loss of hydrogen sulfide): broken C1–H4, C2–S3; formed S3–H4; ΔE +16 ± 1 kcal/mol; activation energy 74 ± 1 kcal/mol

* * *

C[C:2](F)(C#[CH:1])[Cl:3] → C[C:2](F)=C=[CH:1][Cl:3] ([1,3] shift of a group): broken C2–Cl3; formed C1–Cl3; ΔE 0 ± 1 kcal/mol; activation energy 53 ± 1 kcal/mol

C#C[C:1](F)([CH3:2])[Cl:3] → C#C[C:1](F)=[CH2:2].[ClH:3] (loss of hydrogen chloride): broken C1–Cl3, C2–H4; formed Cl3–H4; ΔE +17 ± 1 kcal/mol; activation energy 56 ± 1 kcal/mol

C[C:3](F)([C:2]#[CH:1])[Cl:4] → C[C:3]1(F)[CH:1]=[C:2]1[Cl:4] (rearrangement): broken C3–Cl4; formed C1–C3, C2–Cl4; ΔE +11 ± 1 kcal/mol; activation energy 62 ± 1 kcal/mol

C#C[C:1](Cl)([CH3:2])[F:3] → C#C[C:1](Cl)=[CH2:2].[FH:3] (loss of hydrogen fluoride): broken C1–F3, C2–H4; formed F3–H4; ΔE +12 ± 1 kcal/mol; activation energy 65 ± 1 kcal/mol

C[C:2](Cl)(C#[CH:1])[F:3] → C[C:2](Cl)=C=[CH:1][F:3] ([1,3] shift of a group): broken C2–F3; formed C1–F3; ΔE +1 ± 1 kcal/mol; activation energy 66 ± 1 kcal/mol

C#C[C:1](F)([CH3:2])[Cl:3] → C#C[CH:1](F)[CH2:2][Cl:3] (rearrangement): broken C1–Cl3, C2–H4; formed C1–H4, C2–Cl3; ΔE +2 ± 1 kcal/mol; activation energy 81 ± 1 kcal/mol

* * *

F[C@H:4]1C(=[CH2:1])CON[C@H:2]1[OH:3] → F/[CH:4]=C(/CON[CH:2]=[O:3])[CH3:1] (rearrangement): broken C2–C4, O3–H5; formed C1–H5; ΔE +1 ± 1 kcal/mol; activation energy 52 ± 1 kcal/mol

O[C@H]1[C@@H](F)C(=[CH2:1])[CH2:2][O:3][NH:4]1 → O[C@@H]([C@@H](F)C([CH3:1])=[CH2:2])[N:4]=[O:3] (rearrangement): broken C2–O3, N4–H5; formed C1–H5; ΔE +14 ± 1 kcal/mol; activation energy 52 ± 1 kcal/mol

C=C1[C@H](F)[C@H](O)[NH:3][O:2][CH2:1]1 → C=C([C@H](F)[C@H](O)[NH2:3])[CH:1]=[O:2] (rearrangement): broken C1–H4, O2–N3; formed N3–H4; ΔE -35 ± 1 kcal/mol; activation energy 61 ± 2 kcal/mol

C=C1C[O:1][NH:2][C@@H:3](O)[C@H]1F → C=C1C[O:1][C@:3](O)([NH2:2])[C@H]1F (rearrangement): broken O1–N2, C3–H4; formed O1–C3, N2–H4; ΔE -41 ± 1 kcal/mol; activation energy 80 ± 1 kcal/mol

* * *

C[SiH2]Cc1c(C)[cH:1][nH:2]c1N → C[SiH2]CC1=C(C)[CH2:1][N:2]=C1N ([1,5] hydrogen shift): broken N2–H3; formed C1–H3; ΔE +2 ± 1 kcal/mol; activation energy 44 ± 1 kcal/mol

C[SiH2]Cc1c(C)c[nH:1]c1[NH2:2] → C[SiH2]Cc1c(C)c[n:1][c-]1[NH3+:2] ([1,3] hydrogen shift): broken N1–H3; formed N2–H3; ΔE +36 ± 1 kcal/mol; activation energy 54 ± 1 kcal/mol

Cc1c[nH]c([NH2:3])c1[CH2:2][SiH2:1]C → CC1=CNC(=[NH:3])C1=[CH2:2].C[SiH3:1] (fragmentation): broken Si1–C2, N3–H4; formed Si1–H4; ΔE +34 ± 1 kcal/mol; activation energy 66 ± 1 kcal/mol

Cc1c[nH][c:2]([NH2:3])c1C[SiH2:1]C → Cc1c[nH][cH:2]c1C[SiH:1](C)[NH2:3] (rearrangement): broken Si1–H4, C2–N3; formed Si1–N3, C2–H4; ΔE -26 ± 1 kcal/mol; activation energy 77 ± 1 kcal/mol

C[SiH2]Cc1c(C)c[nH:1][c:2]1[NH2:3] → C[SiH2]C/C(=C(\C)C=[NH:1])[CH:2]=[NH:3] (rearrangement): broken N1–C2, N3–H4; formed C2–H4; ΔE +29 ± 1 kcal/mol; activation energy 77 ± 1 kcal/mol

C[SiH2]Cc1c(C)c[nH:1]c1[NH2:2] → C[SiH2]CC1=C([NH-:2])[NH2+:1]C=C1C ([1,3] hydrogen shift): broken N2–H3; formed N1–H3; ΔE +48 ± 1 kcal/mol; activation energy 77 ± 1 kcal/mol

* * *

CC1=C(C(F)=S)[C:1](=C=N)[CH2:2]1 → CC(C(C(F)=S)=[C:1]=C=N)=[CH2:2] (ring opening): broken C1–C2; ΔE +9 ± 1 kcal/mol; activation energy 39 ± 1 kcal/mol

CC1=[C:1](C(F)=[S:2])[C:3](=C=[NH:4])C1 → CC1=[C:1]=C(F)[S:2][NH:4]C#[C:3]C1 ([3,3] sigmatropic shift): broken C1–C3; formed S2–N4; ΔE +39 ± 1 kcal/mol; activation energy 54 ± 1 kcal/mol

N=C=C1C[C:2]([CH3:1])=[C:3]1C(F)=S → N=C=C1C[C@@H:2]2[CH2:1][C@:3]12C(F)=S (rearrangement): broken C1–H4; formed C1–C3, C2–H4; ΔE +10 ± 1 kcal/mol; activation energy 59 ± 2 kcal/mol

CC1=C(C(F)=S)[C:1](=[C:2]=[NH:3])C1 → CC1=C(C(F)=S)[C:1]2(C1)[CH:2]=[N:3]2 (rearrangement): broken N3–H4; formed C1–N3, C2–H4; ΔE +14 ± 1 kcal/mol; activation energy 63 ± 1 kcal/mol

CC1=C(C(F)=S)C(=[C:1]=N)[CH2:2]1 → CC1=[CH:2]C([CH:1]=N)=C1C(F)=S ([1,5] hydrogen shift): broken C2–H3; formed C1–H3; ΔE +18 ± 2 kcal/mol; activation energy 73 ± 1 kcal/mol

* * *

CC[NH:1][C@@:2](C)([C@@H](Cl)SN)[Cl:3] → CC/[N:1]=[C:2](\C)C(Cl)SN.[ClH:3] (loss of hydrogen chloride): broken N1–H4, C2–Cl3; formed Cl3–H4; ΔE +13 ± 1 kcal/mol; activation energy 20 ± 1 kcal/mol

CCN[C@](C)(Cl)[C@@H:1](Cl)[S:2][NH2:3] → CCNC(C)(Cl)[C:1](Cl)=[S:2].[NH3:3] (loss of ammonia): broken C1–H4, S2–N3; formed N3–H4; ΔE +10 ± 1 kcal/mol; activation energy 52 ± 1 kcal/mol

C[C@@](Cl)([C@@H](Cl)SN)[NH:3][CH2:2][CH3:1] → C[C@@](Cl)([C@@H](Cl)SN)[NH2:3].[CH2:1]=[CH2:2] (loss of ethylene): broken C1–H4, C2–N3; formed N3–H4; ΔE +21 ± 1 kcal/mol; activation energy 78 ± 1 kcal/mol

CCN[C@@:1](Cl)([CH3:2])[C@@H:3](Cl)SN → CCN[C:1](Cl)=[CH2:2].NS[CH2:3]Cl (fragmentation): broken C1–C3, C2–H4; formed C3–H4; ΔE +24 ± 1 kcal/mol; activation energy 84 ± 1 kcal/mol

* * *

CC[C:1](NNC)([NH:2][NH2:3])[S:4]C → CC[C:1](NNC)=[NH:2].C[S:4][NH2:3] (fragmentation): broken C1–S4, N2–N3; formed N3–S4; ΔE -10 ± 1 kcal/mol; activation energy 66 ± 2 kcal/mol

CN[NH:3][C:2](NN)(SC)[CH2:1]C → CN[NH2:3].CS/[C:2](NN)=[CH:1]\C (fragmentation): broken C1–H4, C2–N3; formed N3–H4; ΔE +21 ± 1 kcal/mol; activation energy 67 ± 1 kcal/mol

CCC(NN)(SC)[NH:1][NH:2][CH3:3] → CCC(NN)(SC)[NH2:1].[NH:2]=[CH2:3] (fragmentation): broken N1–N2, C3–H4; formed N1–H4; ΔE -5 ± 1 kcal/mol; activation energy 71 ± 2 kcal/mol

* * *

C/C(=C(/C=[O:1])OC#N)[CH:2](C)Cl → CC(/C(=C\[OH:1])OC#N)=[C:2](/C)Cl ([1,5] hydrogen shift): broken C2–H3; formed O1–H3; ΔE +5 ± 1 kcal/mol; activation energy 33 ± 1 kcal/mol

C/C(=C(/C=O)OC#N)[CH:1]([CH3:2])[Cl:3] → C/C(=C(/C=O)OC#N)[CH:1]=[CH2:2].[ClH:3] (loss of hydrogen chloride): broken C1–Cl3, C2–H4; formed Cl3–H4; ΔE +16 ± 1 kcal/mol; activation energy 56 ± 1 kcal/mol

CC(Cl)/C(=C(\C=O)[O:2][C:3]#N)[CH3:1] → CC(Cl)C(C(C=O)=[O:2])=[CH2:1].N#[CH:3] (loss of hydrogen cyanide): broken C1–H4, O2–C3; formed C3–H4; ΔE +2 ± 1 kcal/mol; activation energy 61 ± 1 kcal/mol

C/[C:1](=C(/C=[O:2])OC#N)C(Cl)[CH3:3] → C[C@@:1]1(/C(=C\[OH:2])OC#N)[C@H](Cl)[CH2:3]1 (rearrangement): broken C3–H4; formed C1–C3, O2–H4; ΔE +18 ± 1 kcal/mol; activation energy 66 ± 1 kcal/mol

C/C(=C(\OC#N)[CH:1]=[O:2])C(Cl)[CH3:3] → CC1=C(OC#N)[C@@H:1]([OH:2])[CH2:3][C@H]1Cl (rearrangement): broken C3–H4; formed C1–C3, O2–H4; ΔE -12 ± 1 kcal/mol; activation energy 82 ± 1 kcal/mol

C/C(=C(/C=[O:1])OC#N)[CH:2](Cl)[CH3:3] → CC(/C(=C\[O:1][CH3:3])OC#N)=[CH:2]/Cl ([1,5] shift of a group): broken C2–C3; formed O1–C3; ΔE +21 ± 1 kcal/mol; activation energy 83 ± 1 kcal/mol